Calculated reactions, lowest barriers found (gas phase, no zero-point energy; relative to the pair in contact; products in contact; from a machine-learned potential, ±0.016 eV)

{"reactant": "C=[O+]C.O=C/C=C/C=O", "reactions_ev": [{"product": "O=CC1CC=[O+]COC1", "reaction_energy": -0.93, "barrier": 1.12}, {"product": "C/[O+]=C\\C=C\\C=O.C=O", "reaction_energy": -0.14, "barrier": 2.12, "type": "substitution at carbon"}]}